Computed reactions, easiest found (gas phase, electronic energies; products apart, ions in contact)

reaction, barrier, reaction energy (kcal/mol)
C=C(C)CC(=O)CC(O)CC#N -> C=C(C)CC(=C)O.N#CCC=O | 41.6 ± 0.8 | 30.4 ± 0.8
C=C(C)CC(=O)CC(O)CC#N -> C=C(C)C[C@]1(O)C[C@@H](O)C=C=N1 | 65.4 ± 0.8 | 52.0 ± 0.9
C=C(C)CC(=O)CC(O)CC#N -> C[C@H]1CO[C@H](CC#N)CC(=O)C1 | 72.2 ± 0.8 | -6.0 ± 0.8
C=C(C)CC(=O)CC(O)CC#N -> C=C(C)CC1=CC(O)CC(=N)O1 | 75.0 ± 0.8 | 9.2 ± 0.8
C=C(C)CC(=O)CC(O)CC#N -> C=C(O)CC(O)CC#N.C=C=C | 75.5 ± 0.9 | 49.7 ± 0.8
C=C(C)CC(=O)CC(O)CC#N -> C=C(C)CC(=O)CC=O.CC#N | 90.0 ± 0.8 | 16.7 ± 0.8
OOC#CS -> O=C=C=[SH+].[OH-] | 0.7 ± 0.4 | -4.8 ± 2.0